Calculated reactions, lowest barriers found (gas phase, no zero-point energy; reactants and products apart; closed-shell steps only)

Start: CB1CCC=C(C)C1=O

| product | reaction energy (kcal/mol) | barrier (kcal/mol) | kind |
|---|---|---|---|
| C=C/C=C(/C)C(=O)BC | 25.6 ± 0.6 | 30.2 ± 0.6 |  |
| C=[B-](C#[O+])CC/C=C/C | 23.1 ± 0.6 | 80.7 ± 0.6 |  |
| CB1CC=CC(C)=C1O | -4.8 ± 0.6 | 81.4 ± 0.6 | [1,5] hydrogen shift |
| CC1=CC2C[B-]2(C)C1=[OH+] | 25.4 ± 0.6 | 109.5 ± 0.7 |  |

Start: CO/C(=N/O)C(C)O

| product | reaction energy (kcal/mol) | barrier (kcal/mol) | kind |
|---|---|---|---|
| C/C=C(/N=O)OC.O | 30.9 ± 0.6 | 51.5 ± 0.6 | loss of water |
| C/C=C(\N=O)OC.O | 31.7 ± 0.6 | 56.5 ± 0.6 | loss of water |

Start: C[C@]12CC[C@](S)(C1)C(=S)O2

| product | reaction energy (kcal/mol) | barrier (kcal/mol) | kind |
|---|---|---|---|
| C[C@]12CC[C@@]3(C1)S[C@]3(S)O2 | 42.1 ± 0.7 | 45.5 ± 0.7 |  |
| CC1=CCC(S)(C(=O)S)C1 | 5.7 ± 0.7 | 56.9 ± 0.8 |  |
| C=C1CCC(S)(C(O)=S)C1 | 10.8 ± 0.7 | 58.0 ± 0.8 |  |
| CC1=CCC(S)(C(O)=S)C1 | 10.2 ± 0.7 | 58.2 ± 0.7 |  |
| C=C1CCC(S)(C(=O)S)C1 | 8.7 ± 0.7 | 58.2 ± 0.7 |  |
| CC1=CC(S)(C(=O)S)CC1 | 4.3 ± 0.7 | 59.6 ± 2.1 |  |
| CC1(O[C]S)CCC(=S)C1 | 54.0 ± 0.7 | 60.7 ± 0.7 |  |
| CC1(C)CCC(=S)C(=S)O1 | 16.2 ± 0.7 | 78.3 ± 0.7 |  |
| CCC1(C)CC(=S)C(=S)O1 | 12.0 ± 0.7 | 78.6 ± 0.7 |  |

Start: C/C(=C/N)CO.C=C1CNNS1

| product | reaction energy (kcal/mol) | barrier (kcal/mol) | kind |
|---|---|---|---|
| C=C(CO)[C@H](N)[C@]1(C)CNNS1 | -16.7 ± 0.8 | 42.0 ± 0.9 | addition |

Start: N=C=C1CC1=O.SN1CC1CCl

| product | reaction energy (kcal/mol) | barrier (kcal/mol) | kind |
|---|---|---|---|
| N=C(SN1C[C@H]1CCl)[C@@H]1CC1=O | -44.0 ± 0.8 | 26.4 ± 0.9 | addition |
| CC(=C=N)C(=O)SN1CC1CCl | -61.6 ± 0.8 | 31.3 ± 0.8 |  |

Start: C/N=C1/NSC(C)CO1

| product | reaction energy (kcal/mol) | barrier (kcal/mol) | kind |
|---|---|---|---|
| CNC1=NSC(C)CO1 | -10.8 ± 0.6 | 39.9 ± 0.6 | [1,3] hydrogen shift |
| CC1COC(=N)N(C)S1 | -1.8 ± 0.6 | 60.6 ± 2.1 | [1,3] shift of a group |
| CN=C=NSC(C)CO | 11.9 ± 0.6 | 61.9 ± 0.6 |  |
| C=C(C)SN/C(O)=N/C | 0.1 ± 0.6 | 76.4 ± 0.6 |  |